Easiest reactions found, calculated (gas phase, electronic energies; products apart; closed-shell steps only; from a machine-learned potential)

Start: COCCOC(=S)C[SiH3]
1. C=COC.O=C(S)C[SiH3]; ΔE = +9.4 ± 0.6 kcal/mol; activation energy 49.1 ± 0.6 kcal/mol
2. COCCO/C(S)=C/[SiH3]; ΔE = +17.0 ± 0.6 kcal/mol; activation energy 60.0 ± 0.6 kcal/mol  ([1,3] hydrogen shift)
3. COCCOC1C[SiH2]S1; ΔE = -9.3 ± 0.6 kcal/mol; activation energy 65.8 ± 0.7 kcal/mol
4. COCCO[SiH2]CC=S; ΔE = -20.8 ± 0.6 kcal/mol; activation energy 69.5 ± 0.6 kcal/mol
5. C=COC(=S)C[SiH3].CO; ΔE = +17.1 ± 0.6 kcal/mol; activation energy 77.7 ± 0.6 kcal/mol  (loss of methanol)
6. COCC=O.[SiH3]CC=S; ΔE = +24.6 ± 0.6 kcal/mol; activation energy 80.9 ± 0.6 kcal/mol
Start: [SiH3]COC(=S)CC1CC1
1. C=C(C)CC(=S)OC[SiH3]; ΔE = -8.2 ± 0.6 kcal/mol; activation energy 71.5 ± 2.1 kcal/mol
2. C=CCCC(=S)OC[SiH3]; ΔE = -5.9 ± 0.6 kcal/mol; activation energy 72.0 ± 0.7 kcal/mol
3. O=C[SiH3].S=CCC1CC1; ΔE = +29.6 ± 0.6 kcal/mol; activation energy 75.0 ± 0.6 kcal/mol
4. C/C=C/CC(=S)OC[SiH3]; ΔE = -7.5 ± 0.6 kcal/mol; activation energy 78.2 ± 2.1 kcal/mol
5. C1=CC1.C=C(S)OC[SiH3]; ΔE = +68.0 ± 0.6 kcal/mol; activation energy 80.0 ± 0.6 kcal/mol
6. CC/C=C\C(=S)OC[SiH3]; ΔE = -7.4 ± 0.6 kcal/mol; activation energy 80.6 ± 2.1 kcal/mol
7. OC[SiH3].S=C=CC1CC1; ΔE = +36.1 ± 0.6 kcal/mol; activation energy 82.8 ± 0.7 kcal/mol
8. COC(=S)C([SiH3])C1CC1; ΔE = -4.1 ± 0.6 kcal/mol; activation energy 93.7 ± 0.6 kcal/mol
Start: N#CCOC(=S)CC=O
1. C=C=NSC(=O)CC=O; ΔE = +19.3 ± 0.6 kcal/mol; activation energy 47.8 ± 0.6 kcal/mol  ([3,3] sigmatropic shift)
2. N#CCOC(=S)/C=C\O; ΔE = -5.4 ± 0.6 kcal/mol; activation energy 56.1 ± 0.6 kcal/mol
3. N#CCO/C(S)=C/C=O; ΔE = +10.2 ± 0.6 kcal/mol; activation energy 57.5 ± 0.6 kcal/mol  ([1,3] hydrogen shift)
4. N#CCOC(=S)/C=C/O; ΔE = +1.0 ± 0.6 kcal/mol; activation energy 60.8 ± 0.7 kcal/mol  ([1,3] hydrogen shift)
5. OC1CC(=S)OC=C=N1; ΔE = +40.4 ± 0.7 kcal/mol; activation energy 60.9 ± 0.6 kcal/mol
6. N=C1COC(=S)C=CO1; ΔE = +5.4 ± 0.6 kcal/mol; activation energy 66.3 ± 0.7 kcal/mol
7. N#C/C=[O+]/C([S-])CC=O; ΔE = +55.8 ± 2.1 kcal/mol; activation energy 77.4 ± 0.6 kcal/mol  ([1,3] hydrogen shift)
Start: COC(=O)COC(C)=S
1. COC(=O)CSC(C)=O; ΔE = -13.1 ± 0.6 kcal/mol; activation energy 50.7 ± 0.6 kcal/mol  ([1,3] shift of a group)
2. C=C1OCC(O)(OC)S1; ΔE = +23.1 ± 0.7 kcal/mol; activation energy 53.5 ± 0.7 kcal/mol
3. C=C(S)OCC(=O)OC; ΔE = +18.5 ± 0.6 kcal/mol; activation energy 66.0 ± 0.6 kcal/mol  ([1,3] hydrogen shift)
4. COC(=O)/C=[O+]\C(C)[S-]; ΔE = +58.7 ± 2.1 kcal/mol; activation energy 78.9 ± 0.7 kcal/mol  ([1,3] hydrogen shift)
5. C=C=S.COC(=O)CO; ΔE = +32.5 ± 0.6 kcal/mol; activation energy 80.4 ± 0.6 kcal/mol
6. CO/C(O)=C\OC(C)=S; ΔE = +31.4 ± 0.6 kcal/mol; activation energy 80.7 ± 0.6 kcal/mol  ([1,3] hydrogen shift)
7. C=O.CC(=S)OC[C]O; ΔE = +85.8 ± 0.6 kcal/mol; activation energy 107.0 ± 0.6 kcal/mol  (loss of formaldehyde)
Start: COCCC(=S)OCS(C)(=O)=O
1. COC/C=C(/S)OCS(C)(=O)=O; ΔE = +11.5 ± 0.8 kcal/mol; activation energy 55.3 ± 0.8 kcal/mol
2. COCCC(=S)OC=S(C)(=O)O; ΔE = +54.4 ± 0.8 kcal/mol; activation energy 67.8 ± 0.8 kcal/mol  ([1,3] hydrogen shift)
3. COCC1C(=S)OCS1(C)(=O)O; ΔE = +47.3 ± 0.9 kcal/mol; activation energy 74.6 ± 0.9 kcal/mol
4. COCC=C=S.CS(=O)(=O)CO; ΔE = +27.2 ± 0.8 kcal/mol; activation energy 79.9 ± 0.8 kcal/mol
Start: CC(=O)NCOC(=S)CC=O
1. CC(=O)NCO/C(S)=C/C=O; ΔE = +6.9 ± 0.8 kcal/mol; activation energy 57.3 ± 0.8 kcal/mol  ([1,3] hydrogen shift)
2. CC(=O)NCO.O=CC=C=S; ΔE = +26.4 ± 0.8 kcal/mol; activation energy 64.6 ± 0.8 kcal/mol
3. C=C(O)NCOC(=S)CC=O; ΔE = +25.8 ± 0.8 kcal/mol; activation energy 69.7 ± 0.8 kcal/mol  ([1,3] hydrogen shift)
4. C=C=O.NCOC(=S)CC=O; ΔE = +39.2 ± 0.8 kcal/mol; activation energy 80.6 ± 0.8 kcal/mol  (loss of ketene)
5. C.O=C=NCOC(=S)CC=O; ΔE = +19.2 ± 0.8 kcal/mol; activation energy 89.3 ± 0.8 kcal/mol  (loss of methane)
Start: COC(=S)Cc1ccc(Cl)cc1
1. C=O.S=CCc1ccc(Cl)cc1; ΔE = +28.9 ± 0.8 kcal/mol; activation energy 79.6 ± 0.8 kcal/mol  (loss of formaldehyde)
2. C=O.S[C]Cc1ccc(Cl)cc1; ΔE = +74.2 ± 0.8 kcal/mol; activation energy 89.9 ± 0.8 kcal/mol  (loss of formaldehyde)
3. COC(=S)/C=C1\C=CC(Cl)=CC1; ΔE = +28.9 ± 0.9 kcal/mol; activation energy 94.4 ± 0.9 kcal/mol  ([1,3] hydrogen shift)
Start: CC(=O)NCOC(=S)CCl
1. C/C(O)=N\COC(=S)CCl; ΔE = +15.6 ± 0.7 kcal/mol; activation energy 47.7 ± 0.7 kcal/mol  ([1,3] hydrogen shift)
2. CC(=O)NCO/C(S)=C\Cl; ΔE = +15.4 ± 0.7 kcal/mol; activation energy 62.4 ± 0.7 kcal/mol  ([1,3] hydrogen shift)
3. C=C(O)NCOC(=S)CCl; ΔE = +25.6 ± 0.7 kcal/mol; activation energy 69.8 ± 0.7 kcal/mol  ([1,3] hydrogen shift)
4. C.O=C=NCOC(=S)CCl; ΔE = +20.4 ± 0.7 kcal/mol; activation energy 89.2 ± 0.7 kcal/mol  (loss of methane)